Loss of ethylene, calculated (gas phase, electronic energies; products apart; closed-shell steps only)

(barrier, reaction energy; kcal/mol)
- CCC/C(OC)=C(/C)N → C=C.C=C(OC)C(C)N: 64 ± 1, 25 ± 1
- CCC(=O)[C@@H](C)[C@](C)(N)CC → C=C.CC[C@@](C)(N)[C@H](C)C=O: 88 ± 1, 33 ± 1
- CCC(O)/C=C(/C)O → C=C.CC(O)/C=C\O: 68 ± 1, 31 ± 1
- CCN1C(C)=CCC1(C)ON → C=C.CC1=NC(C)(ON)CC1: 58 ± 1, 12 ± 1
- C=C1N=CC1(CC)CC → C=C.C=C1NC=C1CC: 62 ± 1, 33 ± 1
- CCC(C)C#CNC → C=C.CC=C=CNC: 57 ± 1, 24 ± 1
- C=C(BS)C(C)CC → C/C=C(\C)BS.C=C: 55 ± 2, 23 ± 1
- C=CCSC(=S)OCC → C=C.C=CCSC(O)=S: 65 ± 1, 18 ± 1
- C=CP(N)CC → C=C.CCP=N: 81 ± 1, 30 ± 1
- C=C(O)COCC → C=C.C=C(O)CO: 74 ± 1, 19 ± 1
- C=NC=C=NCC → C=C.C=NCC#N: 40 ± 1, -2 ± 1
- C=C(C[SiH3])CCC → C=C.C=C(C)C[SiH3]: 59 ± 1, 25 ± 1